Retro-[4+2] cycloaddition: 10 computed examples (electronic energies, gas phase; closed-shell steps only; ±0.7 kcal/mol)

barrier in kcal/mol
- C=C1COC=C=C1SCCN → C#CC(=C=C)SCCN.C=O: 51
- COC1=NNCOC1C → C/C=C(/N=N)OC.C=O: 52
- C=CC#CC1=NOC(=N)OC1 → C=CC#CC(=C)N=O.N=C=O: 52
- N#C[C@@]1(Cl)CN2C(=C=N1)[C@@H]2N → C=C(Cl)C#N.N#CC1=NC1N: 14
- CC1(CCl)N=COC(Br)=N1 → C#N.C/C(CCl)=N/C(=O)Br: 37
- CC1(CCl)N=COC(Br)=N1 → C/C(CCl)=N/C=O.N#CBr: 48
- CO[C@@]1(C)C(F)=NOC[C@@H]1O → C=CO.CO/C(C)=C(/F)N=O: 62
- COC1=NCCCO1 → C=C.C=NC(=O)OC: 49
- B/C(C)=C1/CC(C)OC=N1 → BC(C)=C=NC=O.C=CC: 58
- CC1(CCl)N=COC(Br)=N1 → C#N.C/C(CCl)=N\C(=O)Br: 35